[1,2] shift of a group: 11 computed examples (electronic energies, gas phase; closed-shell steps only)

barrier, reaction energy in kJ/mol
- COC1(OC)C=C([O-])OC1=O → COC1=CC(=O)OC1([O-])OC: 71 ± 2, 4 ± 2
- NC1(F)BO1 → NC1=[O+][BH-]1F: 98 ± 2, -169 ± 2
- [C-]#[N+]/C([O-])=C(/C)OC(F)(F)F → C/C(OC(F)(F)F)=C(\[O-])C#N: 99 ± 3, -75 ± 3
- CC/N=N/C([SiH3])CF → CC/N=[N+](\[SiH3])[CH-]CF: 142 ± 2, 70 ± 3
- C/C=C(/C)C(=S)Cl → C/C=C(/C)[C]SCl: 168 ± 2, 84 ± 2
- CN1SC[C@H](N)[C@H](F)S1 → C/N=S1\CC(N)C(F)S1: 200 ± 9, 49 ± 3
- C=C=C1N=COCS1 → C=C=C1N=CO[S+]1[CH2-]: 207 ± 2, 139 ± 2
- COC1CONCP1O → COC1C[NH+]([O-])CP1O: 251 ± 9, 64 ± 3
- CC(C)ON(C#N)C(C)(C)O → CC(C)[O+](N=C=[N-])C(C)(C)O: 262 ± 3, 149 ± 3
- CC1=NCN(C)OC1 → CC1=NC[N+](C)([O-])C1: 290 ± 2, 51 ± 2
- CC(=S)SC1CC1 → C[C]SSC1CC1: 309 ± 9, 182 ± 2